Isomers, calculated energies in kJ/mol (gas phase, electronic energies; best shapes found; ±1.4 kJ/mol)

isomer,energy
C[C@@H]1CC[C@@H](CO)C1,0
CC[C@@H]1CO[C@H](C)C1,15
C/C=C/C(CC)CO,57
CC[C@@H]1CO[C@H]1CC,89
CC[C@@H]1CO[C@@H]1CC,95